Isomers by computed energy, kcal/mol (electronic energies, gas phase; best shapes found; ±0.6 kcal/mol)

C=C(S)[C@H]1C[C@H]1C=C=O < C=C1OCC2(S1)[C@@H]1C[C@H]12 < C#COCC(=S)C1CC1 < C#COCC1=CCC1S < C#COCC1(S)[C@@H]2C[C@H]21
0.0, 16.6, 37.8, 42.6, 59.6

O/C=C1/CSCC(F)O1 < O=C(CO)CS/C=C\F < C=C1COSCC(F)O1 < C=C(CO)OC(F)C=S < C[C@@]1(O[C@H](F)C=S)CO1
0.0, 9.7, 23.2, 26.3, 30.9

NCC(=O)CS < NCC1(O)CS1 < NC/C(O)=C\S < NCC(O)C=S < OC1(CS)CN1
0.0, 6.2, 7.5, 11.0, 20.1

CN/N=C(/CO)[SiH2]C < CN/[N+]([O-])=C(/C)[SiH2]C < C=C([SiH2]C)N(O)NC
0.0, 24.7, 32.3

N=CN1CBOC1C(F)=S < N=CN1CBO/C1=C(\F)S < N=CN1CBO/C1=C(/F)S < N=C[N+]1=C(C(F)=S)O[BH2-]C1
0.0, 7.8, 8.7, 25.1